Partners for COCOCC=O: lowest calculated barriers found (gas phase, no zero-point energy; relative to separate molecules; closed-shell steps only; machine-learned potential, ±0.6 kcal/mol)

| partner | products | barrier (kcal/mol) | reaction energy (kcal/mol) |
|---|---|---|---|
| silane | COCOCCO[SiH3] | 36.5 | -42.4 |
| performic acid | COCO/C=C\OC(O)OO | 39.1 | 7.1 |
| hydroxylamine | COCOCC(O)NO | 27.6 | -16.2 |
| phosphine | COCOCCOP | 64.3 | -18.1 |